Easiest reactions found, calculated (gas phase, no zero-point energy; products apart; closed-shell steps only)

From CC1SCNN(C)CC1=O

| product | barrier (kJ/mol) | reaction energy (kJ/mol) |
|---|---|---|
| C=NN(C)CC(=O)C(C)S | 192 ± 3 | 57 ± 3 |
| C=NNCSC(C)C(=C)O | 218 ± 3 | 77 ± 3 |
| C=NC.CC1SCNC1=O | 262 ± 3 | -53 ± 3 |
| C/N=C/C(=O)C(C)SCN | 273 ± 3 | -39 ± 3 |
| CC1CN(C)NCSC1=O | 377 ± 3 | -12 ± 3 |

From CCC(CC)N(C)CO

| product | barrier (kJ/mol) | reaction energy (kJ/mol) |
|---|---|---|
| C=NC(CC)CC.CO | 346 ± 9 | 62 ± 3 |